Calculated relative energies of isomers, kJ/mol (gas phase, electronic energies; best shapes found; ±2 kJ/mol)

C/C(Cl)=C/N=C=S  0
C=C(Cl)C(N)=C=S  114
CC(Cl)=C=NC=S  143
C/C(Cl)=C1\NC1=S  190
C/C(Cl)=C1N=C\1S  199
CC1(Cl)S[C]C1=N  274
C=C(Cl)C1=C(S)N1  298

NC(=O)/C(Br)=C/CC=O  0
NC(=O)/C(Br)=C1/CCO1  62
N=C(O)/C(Br)=C1/CCO1  116